Loss of ethylene: 12 computed examples (electronic energies, gas phase; products apart; closed-shell steps only; from a machine-learned potential)

reaction energy, barrier in kJ/mol
CCO/C=C1/CCC(O)(S)S1 → C=C.O=C[C@H]1CC[C@@](O)(S)S1: 49 ± 3, 207 ± 3
CCOC(=S)CCl → C=C.O=C(S)CCl: 70 ± 2, 197 ± 2
CC[C@H](C)C(=O)[C@@H](O)F → C/C=C(\O)C(O)F.C=C: 149 ± 3, 252 ± 3
CCOC(=S)CCl → C=C.OC(=S)CCl: 82 ± 2, 275 ± 2
CCN(CO)C(C)ONC → C=C.CNOC(C)NCO: 79 ± 3, 322 ± 3
CCN(C)[SiH2]C → C=C.CN[SiH2]C: 84 ± 2, 300 ± 2
CCOC(=N)OC(C)N → C=C.CC(N)OC(N)=O: -8 ± 3, 215 ± 3
C/C=C(\NC)C(C)CC → C/C=C(/CC)NC.C=C: 111 ± 3, 257 ± 3
CCC1(CCl)OC=C1C → C=C.CC1=C(CCl)OC1: 132 ± 3, 275 ± 3
C=CS/C(=N\C)C(C)O → C=C.C=NC(=S)C(C)O: 84 ± 3, 246 ± 9
CCO/C(=N\C)C(C)C → C=C.CNC(=O)C(C)C: -3 ± 3, 215 ± 3
C=C(OCC)C(C)(C)F → C=C.CC(=O)C(C)(C)F: 31 ± 3, 211 ± 3